Computed activation energies (gas phase, electronic energies; relative to separate molecules; closed-shell steps only; machine-learned potential)

**O=CCC1CO1.c1cc[nH]c1**

| product | barrier (kcal/mol) | kind |
|---|---|---|
| C1=C[C@@H]2N[C@H]1O[C@@H]2C[C@@H]1CO1 | 27.4 ± 0.8 | [4+2] cycloaddition |
| O=CC[C@H]1O[C@H]1[C@H]1C=CCN1 | 66.8 ± 0.8 | addition |

---

**C=CC=C.CC=O**

| product | barrier (kcal/mol) | kind |
|---|---|---|
| CC1CC=CCO1 | 28.4 ± 0.3 | [4+2] cycloaddition |
| C/C=C\CC(C)=O | 38.3 ± 0.3 | addition |
| C=COC(C)C=C | 40.9 ± 0.3 | addition |
| C=C=CCC(C)O | 42.9 ± 0.3 | addition |
| C=CCCOC=C | 45.0 ± 0.3 | addition |
| C=CCCC(C)=O | 47.5 ± 0.3 | addition |

---

**CN(C)C/C=C\S(C)(=O)=O**

| product | barrier (kcal/mol) | kind |
|---|---|---|
| CN(C)/C=C/C=S(C)(=O)O | 50.4 ± 0.7 | [1,5] hydrogen shift |
| C[N+](C)=CCC=S(C)(=O)[O-] | 52.2 ± 0.7 | [1,2] hydrogen shift |
| CN(C)[C@H]1C[C@@H]1S(C)(=O)=O | 52.4 ± 0.7 |  |
| CN(C)CC=C=S(C)(=O)O | 64.6 ± 0.7 | [1,3] hydrogen shift |
| CN1CC(CS(C)(=O)=O)C1 | 92.7 ± 0.7 |  |

---

**CN(C)OC(C)(C)CO**

| product | barrier (kcal/mol) | kind |
|---|---|---|
| C=NC.CC(C)(O)CO | 59.5 ± 0.6 |  |
| CC(C)=CO.CN(C)O | 72.2 ± 0.6 |  |
| C=O.CC(C)ON(C)C | 82.8 ± 0.6 | loss of formaldehyde |

---

**C1=CCC=C1.COC(C)=O**

| product | barrier (kcal/mol) | kind |
|---|---|---|
| CO[C@]1(C)O[C@@H]2C=C[C@H]1C2 | 36.9 ± 0.4 | [4+2] cycloaddition |
| CO[C@]1(C)O[C@H]2C=C[C@@H]1C2 | 37.3 ± 0.4 | [4+2] cycloaddition |
| COC(C)(O)C1C=CC=C1 | 38.3 ± 0.4 | addition |
| C=C(OC)OC1C=CCC1 | 47.6 ± 0.4 | addition |
| C=C(OC)OC1CC=CC1 | 51.5 ± 0.4 | addition |
| COC(=O)CC1C=CCC1 | 53.2 ± 0.4 | addition |
| CC(=O)OCC1C=CCC1 | 54.2 ± 0.4 | addition |
| CO[C@H]1C=C[C@@H](C(C)=O)C1 | 55.7 ± 0.4 |  |
| CO[C@H]1CC=C[C@H]1C(C)=O | 61.0 ± 0.4 |  |
| CC(=O)O.CC1=CC=CC1 | 72.3 ± 0.4 |  |
| CC(=O)O[C@H]1C=C[C@@H](C)C1 | 77.5 ± 0.5 |  |
| COC(C)(O)C1=CCC=C1 | 78.8 ± 0.5 | addition |
| CO[C@](C)(O)[C@@H]1C=C=CC1 | 101.1 ± 0.6 | addition |

---

**N#C/C=C/CC(F)(F)F**

| product | barrier (kcal/mol) | kind |
|---|---|---|
| N#C[C@H]1C[C@@H]1C(F)(F)F | 73.4 ± 0.7 |  |
| F.N#C/C=C/C=C(F)F | 74.3 ± 0.6 | loss of hydrogen fluoride |
| N=C=C/C=C\C(F)(F)F | 100.3 ± 0.6 | [1,5] hydrogen shift |
| N=C=C=CCC(F)(F)F | 108.2 ± 0.6 |  |
| N=C1C=C1CC(F)(F)F | 109.0 ± 0.6 |  |
| N#C/C=C/C(F)(F)CF | 115.1 ± 0.6 |  |

---

**CC(=O)c1ccc(C(F)(F)F)cc1**

| product | barrier (kcal/mol) | kind |
|---|---|---|
| C=C(O)c1ccc(C(F)(F)F)cc1 | 67.6 ± 0.9 | [1,3] hydrogen shift |
| C=C=O.FC(F)(F)c1ccccc1 | 87.4 ± 0.9 | loss of ketene |

---

**C/C=C/Cc1ccc(C(F)(F)F)cc1**

| product | barrier (kcal/mol) | kind |
|---|---|---|
| C[C@H]1C[C@H]1c1ccc(C(F)(F)F)cc1 | 69.8 ± 1.0 |  |

---

**C=C1[C@H](OC)CN[Si@H]1CC**

| product | barrier (kcal/mol) | kind |
|---|---|---|
| C=O.CC[SiH]1NCC=C1C | 43.6 ± 0.7 | loss of formaldehyde |

---

**O=NC1OC1=O.S=N[C@H]1[C@@H]2O[C@H]12**

| product | barrier (kcal/mol) | kind |
|---|---|---|
| O=C=O.[O-]/N=C\[N+](=S)[C@@H]1[C@H]2O[C@H]21 | 3.8 ± 2.2 |  |

---

**O=C(F)CCCO**

| product | barrier (kcal/mol) | kind |
|---|---|---|
| F.O=C1CCCO1 | 33.7 ± 0.5 | loss of hydrogen fluoride |
| OC1(F)CCCO1 | 41.9 ± 0.5 |  |
| F.O=C=CCCO | 64.4 ± 0.5 | loss of hydrogen fluoride |
| C=CCC(=O)F.O | 72.6 ± 0.5 | loss of water |
| C=C(O)F.C=CO | 72.6 ± 0.5 |  |
| OCC/C=C(/O)F | 80.7 ± 0.5 | [1,3] hydrogen shift |
| OCC/C=C(\O)F | 83.9 ± 0.5 | [1,3] hydrogen shift |
| C=O.CCC(=O)F | 95.4 ± 0.5 | loss of formaldehyde |
| OCCCF.[C-]#[O+] | 96.4 ± 0.5 | loss of carbon monoxide |
| O[C@H]1CC[C@@]1(O)F | 97.0 ± 0.5 |  |

---

**CN=[N+]=[N-].O=CCc1ccncc1**

| product | barrier (kcal/mol) | kind |
|---|---|---|
| CN1N=NOC1Cc1ccncc1 | 20.6 ± 0.9 | [3+2] cycloaddition |
| CN1N=N[C@H]2N=CC=C(CC=O)[C@H]21 | 32.0 ± 0.9 | [3+2] cycloaddition |
| CN1N=N[C@H]2C=NC=C[C@]21CC=O | 32.4 ± 0.9 | [3+2] cycloaddition |
| CN1N=NC2C=C(CC=O)C=CN21 | 44.2 ± 0.9 | [3+2] cycloaddition |